Calculated relative energies of isomers, kcal/mol (gas phase, no zero-point energy; best shapes found; from a machine-learned potential, ±0.6 kcal/mol)

isomer,energy
N=C1SNOC1OCl,0.0
N=[S+]/C(=C\[O-])NOCl,21.9
ClONC1=CONS1,47.4

isomer,energy
C[C@H]1C[C@H](Br)OCC1=O,0.0
CC(CC=O)C(=O)CBr,2.1
C=C(O)C(C)CC(=O)Br,2.6
C[C@@H]1C(=O)COC[C@H]1Br,3.0
CC1=C(O)COC(Br)C1,8.0
C[C@H]1C[C@H](Br)OC=C1O,9.8
C[C@H]1[C@@H]2[C@H](Br)OC[C@@]21O,24.2